Calculated reaction path (electronic energies, gas phase; from a machine-learned potential, ±1.4 kcal/mol)

COC/C(N)=C(/N)CO → C=C(N)C(N)CO.C=O (loss of formaldehyde)

Start (Å)
C 2.427 -0.470 0.150
O 2.131 0.795 0.701
C 0.782 0.881 1.149
C -0.174 0.911 -0.003
N 0.103 1.980 -0.871
C -1.217 0.079 -0.190
N -2.081 0.203 -1.302
C -1.671 -0.965 0.778
O -1.748 -2.255 0.169
H 3.476 -0.458 -0.132
H 2.262 -1.265 0.885
H 1.816 -0.678 -0.732
H 0.729 1.822 1.694
H 0.569 0.062 1.836
H 1.092 2.124 -1.007
H -0.401 1.993 -1.740
H -1.605 0.457 -2.155
H -2.567 -0.668 -1.462
H -2.692 -0.751 1.095
H -1.045 -0.993 1.667
H -0.864 -2.484 -0.128

Saddle point (Å), 49.2 kcal/mol above the start
C 1.874 -0.707 -0.059
O 2.235 0.310 0.654
C 0.454 1.238 1.445
C -0.263 1.227 0.284
N -0.205 2.338 -0.574
C -0.738 -0.023 -0.214
N -1.253 -0.082 -1.514
C -1.415 -1.021 0.698
O -1.354 -2.334 0.164
H 2.170 -0.707 -1.119
H 1.960 -1.704 0.406
H 0.616 -0.624 -0.239
H 0.924 2.147 1.784
H 0.418 0.418 2.139
H 0.726 2.676 -0.753
H -0.752 2.257 -1.413
H -0.650 0.328 -2.212
H -1.502 -1.027 -1.768
H -2.475 -0.774 0.750
H -1.000 -0.974 1.701
H -0.447 -2.641 0.241

Product (Å), 7.1 kcal/mol from the start
C 2.825 1.185 -1.030
O 3.968 1.282 -0.668
C 0.848 0.831 1.435
C -0.095 0.636 0.502
N -0.806 1.644 -0.132
C -0.556 -0.748 0.116
N -0.695 -0.855 -1.337
C -1.926 -1.032 0.726
O -2.385 -2.333 0.385
H 2.158 2.054 -1.110
H 2.388 0.217 -1.314
H 0.155 -1.469 0.535
H 1.133 1.824 1.752
H 1.314 -0.011 1.923
H -0.417 2.567 -0.059
H -1.082 1.395 -1.070
H 0.206 -0.995 -1.773
H -1.252 -1.675 -1.539
H -2.653 -0.336 0.316
H -1.880 -0.894 1.807
H -1.921 -2.968 0.936

Bond lengths, start to saddle to product (Å; atoms in order): C1–H12 1.09, 1.27, 4.08; O2–C3 1.42, 2.16, 3.79; C6–H12 3.17, 1.48, 1.10


CCO[C@@H]1CC[C@@H]1C → C=C(OCC)C(C)C

Start (Å)
C -2.356 1.277 -1.126
C -1.999 -0.198 -1.034
O -1.091 -0.462 0.030
C 0.210 -0.013 -0.269
C 1.305 -1.039 -0.635
C 2.275 -0.117 0.078
C 1.072 0.345 0.913
C 0.897 -0.493 2.175
H -2.981 1.522 -0.255
H -1.489 1.958 -1.107
H -2.955 1.472 -2.014
H -2.910 -0.743 -0.793
H -1.607 -0.613 -1.969
H 0.178 0.816 -0.982
H 1.452 -1.266 -1.693
H 1.004 -1.953 -0.113
H 3.126 -0.493 0.643
H 2.572 0.625 -0.655
H 0.947 1.396 1.226
H -0.136 -0.332 2.529
H 1.054 -1.583 2.077
H 1.565 -0.105 2.944

Saddle point (Å), 78.1 kcal/mol above the start
C -1.903 1.582 -1.838
C -1.828 0.164 -1.314
O -1.200 0.144 -0.037
C 0.096 -0.373 0.017
C 0.349 -1.682 -0.489
C 1.991 0.741 0.626
C 0.798 0.091 1.283
C 1.083 -0.941 2.366
H -2.432 2.217 -1.130
H -0.904 1.988 -1.988
H -2.434 1.604 -2.790
H -2.826 -0.253 -1.181
H -1.293 -0.473 -2.018
H 0.829 0.373 -0.665
H -0.194 -2.070 -1.337
H 1.295 -2.149 -0.255
H 2.674 0.086 0.097
H 2.401 1.674 0.991
H 0.159 0.875 1.690
H 0.159 -1.378 2.746
H 1.711 -1.750 1.994
H 1.603 -0.470 3.200

Product (Å), -18.3 kcal/mol from the start
C -2.045 1.483 -2.175
C -1.490 0.200 -1.609
O -0.695 0.539 -0.484
C -0.093 -0.484 0.183
C -0.239 -1.780 -0.117
C 1.943 0.849 0.689
C 0.768 0.071 1.284
C 1.259 -0.986 2.260
H -2.661 1.990 -1.436
H -1.238 2.150 -2.470
H -2.657 1.270 -3.051
H -2.294 -0.473 -1.298
H -0.873 -0.326 -2.342
H 1.598 1.603 -0.014
H -0.859 -2.127 -0.927
H 0.274 -2.522 0.472
H 2.614 0.168 0.162
H 2.510 1.342 1.478
H 0.137 0.782 1.827
H 0.432 -1.546 2.693
H 1.932 -1.690 1.770
H 1.812 -0.511 3.070

Changing bonds at start, saddle and product (Å; atoms numbered as listed): C4–H14 1.10, 1.25, 2.69; C5–C6 1.55, 3.13, 3.51; C6–H14 2.65, 1.78, 1.09


C=C(CC#CNN)OF → C=C([O-])CC#C[NH+]=N.F (loss of hydrogen fluoride)

Start (Å)
C -1.065 -1.392 1.990
C -0.046 -1.527 1.141
C -0.132 -1.580 -0.360
C 0.030 -0.263 -0.977
C 0.162 0.822 -1.487
N 0.256 2.068 -2.018
N 0.467 3.134 -1.088
O 1.169 -1.782 1.715
F 2.127 -0.873 1.062
H -2.079 -1.399 1.623
H -0.885 -1.329 3.051
H 0.637 -2.259 -0.726
H -1.102 -2.000 -0.626
H 0.934 2.136 -2.759
H -0.444 3.393 -0.734
H 1.009 2.788 -0.304

Saddle point (Å), 14.0 kcal/mol above the start
C -1.121 -1.401 1.885
C -0.160 -1.373 0.873
C -0.541 -1.607 -0.582
C -0.229 -0.379 -1.308
C 0.349 0.650 -1.586
N 0.878 1.870 -1.760
N 0.927 2.721 -0.637
O 1.048 -1.157 1.173
F 1.307 0.811 0.995
H -2.141 -1.700 1.693
H -0.817 -1.141 2.888
H 0.063 -2.430 -0.968
H -1.590 -1.888 -0.671
H 1.735 1.908 -2.287
H -0.035 2.867 -0.354
H 1.365 2.185 0.148

Product (Å), -43.9 kcal/mol from the start
C -0.528 -2.055 1.671
C -0.065 -2.674 0.463
C -0.310 -1.946 -0.859
C 0.041 -0.532 -0.789
C 0.365 0.627 -0.673
N 0.680 1.925 -0.554
N -0.200 2.923 -0.417
O 0.494 -3.765 0.469
F 1.720 4.626 -0.143
H -1.067 -1.120 1.649
H -0.358 -2.561 2.609
H 0.264 -2.452 -1.632
H -1.367 -2.042 -1.118
H 1.645 2.216 -0.534
H -1.131 2.513 -0.443
H 0.856 4.254 -0.197

Changing bonds at start, saddle and product (Å; atoms numbered as listed): N7–H16 1.01, 1.05, 1.71; O8–F9 1.47, 1.99, 8.50; F9–H16 4.06, 1.61, 0.94